Lowest calculated barriers found (gas phase, no zero-point energy; reactants and products apart; closed-shell steps only; machine-learned potential)

reaction, reaction energy, barrier (kcal/mol)
Cl.Nc1ccccc1 >> NC1(Cl)C=CC=CC1  15.2 ± 0.6  30.1 ± 0.6
Cl.Nc1ccccc1 >> NC1=CC=CCC1Cl  13.6 ± 0.6  46.1 ± 0.6
Cl.Nc1ccccc1 >> NC1=CCC(Cl)C=C1  15.5 ± 0.6  49.9 ± 0.6
Cl.Nc1ccccc1 >> N[C@H]1C=CC=C[C@@H]1Cl  21.0 ± 0.6  57.0 ± 0.6
C=C(C=O)C(C)CS >> C=C1[C@H](C)CS[C@H]1O  -6.4 ± 0.6  38.8 ± 0.6
C=C(C=O)C(C)CS >> CC1CSC/C1=C/O  -6.3 ± 0.6  51.5 ± 0.6
C=C(C=O)C(C)CS >> C[C@H]1CSC[C@@H]1C=O  -15.2 ± 0.6  51.5 ± 0.6
C=C(C=O)C(C)CS >> C[C@H]1CSC[C@H]1C=O  -13.8 ± 0.6  51.8 ± 0.6
C=C(C=O)C(C)CS >> CC(CS)C1=COC1  27.5 ± 0.6  58.3 ± 0.6
C=C(C=O)C(C)CS >> C=C(C=O)CC.C=S  26.4 ± 0.6  81.6 ± 0.6
CC(=O)/N=C/c1ccc(N)cc1 >> CC(=O)/N=C/C1=CCC(=N)C=C1  27.9 ± 0.8  82.0 ± 0.8
CC(C)/C(N[SiH3])=C(/N)F >> CC(C)/C(=[NH+]/[SiH2-])C(N)F  27.8 ± 0.6  45.3 ± 0.6
CC(C)/C(N[SiH3])=C(/N)F >> CC(C)C(=N)C(=N)F.[SiH4]  28.6 ± 0.6  70.6 ± 0.6
CC(C)/C(N[SiH3])=C(/N)F >> CC(C)/C([SiH2]N)=C(/N)F  -19.1 ± 0.6  102.5 ± 2.1
CC(C)/C(N[SiH3])=C(/N)F >> CCC/C(N[SiH3])=C(/N)F  -0.9 ± 0.6  133.9 ± 0.7
C[C@H](F)[C@@]1(O)[C@H](NO)N1CO >> CC(F)C(=O)N(C=N)CO.O  -63.7 ± 0.8  38.3 ± 0.8
C[C@H](F)[C@@]1(O)[C@H](NO)N1CO >> C=O.C[C@H](F)[C@]1(O)N[C@H]1NO  14.2 ± 0.8  48.8 ± 0.8
C[C@H](F)[C@@]1(O)[C@H](NO)N1CO >> C[C@H](F)[C@@](O)(/C=N\O)NCO  -20.5 ± 0.8  55.6 ± 0.8
C[C@H](F)[C@@]1(O)[C@H](NO)N1CO >> C/C(F)=C(\O)C(NO)NCO  -11.5 ± 0.8  66.2 ± 0.8
C#CC/C=N\C(=O)CC1CC1 >> C#C/C=C/N=C(\O)CC1CC1  1.6 ± 0.8  29.6 ± 0.8
C#CC/C=N\C(=O)CC1CC1 >> C#C/C=C\N=C(/O)CC1CC1  -0.1 ± 0.8  32.5 ± 0.8
C#CC/C=N\C(=O)CC1CC1 >> C#CC/C=N\C(=O)CC(=C)C  -9.5 ± 0.8  71.4 ± 2.1
O=NOc1ccc(O)cc1 >> O=NOC1=CCC(=O)C=C1  18.5 ± 0.7  73.4 ± 0.7
O=NOc1ccc(O)cc1 >> O=NOC1=CCC(O)=C=C1  71.0 ± 0.8  109.6 ± 0.7
FB(F)F.Sc1ccccc1 >> F.FB(F)Sc1ccccc1  28.1 ± 0.8  31.8 ± 0.8
FB(F)F.Sc1ccccc1 >> FB(F)[C@H]1C(S)=CC=C[C@H]1F  51.1 ± 0.8  56.5 ± 0.8